Calculated barriers (gas phase, electronic energies; closed-shell steps only; ±1 kcal/mol)

CC(=O)N/C=C\c1cccc(CO)c1
→ CC(=O)/N=C/Cc1cccc(CO)c1: activation energy 76 kcal/mol